Computed reactions, easiest found (electronic energies, gas phase; products apart; closed-shell steps only; from a machine-learned potential, ±0.03 eV)

Reactant: S=C=C1C2=NC12
Product: [C-]#[N+]C=C=C=S
Barrier: 0.02 eV
Reaction energy: -2.09 eV

---

Reactant: CC1=C(N)O[C@@H](C)[C@@H]1N
Product: C=C[C@H](N)[C@H](C)C(N)=O
Barrier: 2.84 eV
Reaction energy: -0.31 eV

Reactant: CC1=C(N)O[C@@H](C)[C@@H]1N
Product: C[C@@H]1O[C@@]2(N)N[C@@H]1[C@H]2C
Barrier: 2.88 eV
Reaction energy: 0.87 eV

Reactant: CC1=C(N)O[C@@H](C)[C@@H]1N
Product: CC(=C=N)[C@@H](N)[C@H](C)O
Barrier: 2.89 eV
Reaction energy: 1.01 eV

Reactant: CC1=C(N)O[C@@H](C)[C@@H]1N
Product: C/C=C(\N)OC(C)C=N
Barrier: 3.01 eV
Reaction energy: 0.77 eV

Reactant: CC1=C(N)O[C@@H](C)[C@@H]1N
Product: C[C@@H]1OC(=N)[C@H](C)[C@H]1N
Barrier: 3.19 eV
Reaction energy: -0.42 eV

Reactant: CC1=C(N)O[C@@H](C)[C@@H]1N
Product: CCO/C(N)=C(/C)C=N
Barrier: 4.42 eV
Reaction energy: 0.58 eV

---

Reactant: C=CCC(C)(/C=C/N)NO
Product: C=CCC(N)/C=C(/C)NO
Barrier: 1.70 eV
Reaction energy: 0.05 eV

Reactant: C=CCC(C)(/C=C/N)NO
Product: C=CC[C@@]1(C)C[C@@H](N)ON1
Barrier: 2.39 eV
Reaction energy: -0.61 eV

Reactant: C=CCC(C)(/C=C/N)NO
Product: C=CC.CC(/C=C/N)=N/O
Barrier: 2.39 eV
Reaction energy: 0.06 eV

Reactant: C=CCC(C)(/C=C/N)NO
Product: C[C@@H]1C[C@@](C)(/C=C/N)N1O
Barrier: 2.74 eV
Reaction energy: -0.03 eV

Reactant: C=CCC(C)(/C=C/N)NO
Product: C[C@@H]1C[C@@](C)(/C=C/N)NO1
Barrier: 3.11 eV
Reaction energy: -0.61 eV

---

Reactant: C=NCC(C)OC
Product: C=COC.C=NC
Barrier: 2.54 eV
Reaction energy: 0.98 eV

Reactant: C=NCC(C)OC
Product: C=CCN=C.CO
Barrier: 2.96 eV
Reaction energy: 0.85 eV

Reactant: C=NCC(C)OC
Product: C=NC(C)COC
Barrier: 4.23 eV
Reaction energy: -0.01 eV